Loss of methanethiol, calculated reaction energy (gas phase, no zero-point energy; products apart; closed-shell steps only; ±0.02 eV)

(reaction energy; eV)
CN(C)C(C)(O)CS>>CC(=O)N(C)C.CS  -0.12
C=C(CC)OCOCS>>C=C(CC)OC=O.CS  -0.38
CCC(S)SSC>>CCC(=S)S.CS  0.84
C/C=C(/OC)C(O)CS>>C/C=C(\C=O)OC.CS  0.75
CSNC(C)=C(N)N>>CC(=N)C(=N)N.CS  -0.19
CS[C@@H](N)[C@@H](C)CN>>CC(C=N)CN.CS  0.83